Calculated reactions, lowest barriers found (gas phase, no zero-point energy; relative to separate molecules; products apart, ions in contact; from a machine-learned potential)

Reactions of C1=CC2=CC2O1.CCP(S)ON
→ C1=[O+]C2CC2=C1.CCP([S-])ON: reaction energy 3.1 ± 2.2 kcal/mol, barrier 20.0 ± 0.8 kcal/mol  (hydrogen transfer between molecules)
→ CCP(ON)S[C@H]1C2=CCO[C@H]21: reaction energy -18.5 ± 0.8 kcal/mol, barrier 30.6 ± 0.9 kcal/mol  (addition)
→ CCP(S)ON[C@H]1CC2=C[C@@H]2O1: reaction energy -22.3 ± 0.8 kcal/mol, barrier 40.1 ± 0.8 kcal/mol  (addition)


Reactions of CC1(SS)CCC1
→ C[C-]1CCC[S+]1S: reaction energy 20.3 ± 0.5 kcal/mol, barrier 54.5 ± 0.6 kcal/mol  ([1,2] shift of a group)
→ CCCC(C)=S=S: reaction energy -2.9 ± 0.5 kcal/mol, barrier 57.2 ± 0.5 kcal/mol
→ SSCC1CCC1: reaction energy 3.6 ± 0.5 kcal/mol, barrier 88.5 ± 0.5 kcal/mol
→ C[C@H]1CC[C@H]1SS: reaction energy 1.9 ± 0.5 kcal/mol, barrier 90.0 ± 0.5 kcal/mol


Reactions of CN1OC2=CCOC1C2
→ CN1[C@H]2CC(=O)[C@@H]1CO2: reaction energy -79.0 ± 0.7 kcal/mol, barrier 8.7 ± 0.6 kcal/mol  ([1,3] shift of a group)
→ C=CC(=C)ON(C)C=O: reaction energy -36.3 ± 0.6 kcal/mol, barrier 24.5 ± 0.7 kcal/mol


Reactions of C#N.O=[N+]([O-])CO
→ N=CO/[N+]([O-])=C/O: reaction energy 4.5 ± 0.5 kcal/mol, barrier 39.7 ± 0.5 kcal/mol  (addition)
→ N#C[N+]([O-])(O)CO: reaction energy 26.7 ± 0.5 kcal/mol, barrier 50.4 ± 0.5 kcal/mol  (addition)
→ N#CON(O)CO: reaction energy 8.6 ± 0.5 kcal/mol, barrier 55.9 ± 0.5 kcal/mol  (addition)
→ C=NO/[N+]([O-])=C/O: reaction energy 40.2 ± 0.5 kcal/mol, barrier 59.1 ± 0.6 kcal/mol  (addition)
→ O=NO.[C-]#[N+]CO: reaction energy 13.2 ± 0.5 kcal/mol, barrier 60.5 ± 0.5 kcal/mol